Calculated relative energies of isomers, kcal/mol (gas phase, electronic energies; best shapes found; from a machine-learned potential)

O/C=C1\CCNO1 < C=C1COCNO1 < C=NOC(=C)CO
0.0, 4.7 ± 0.5, 5.8 ± 0.5

S=C1CC(Cl)CCN1 < SC1=CC(Cl)CCN1 < SC1(Cl)C=CCCN1 < [S-]C1=CC(Cl)CC[NH2+]1 < [SH2+]C1=CC(Cl)CC[N-]1
0.0, 13.9 ± 0.6, 19.1 ± 0.6, 31.9 ± 0.6, 77.3 ± 0.6

C=C[C@@H]1OCC(=C)[C@H]1C < C=C/C=C(\C)C(=C)CO < C=C1C[C@@]2(CO)[C@H](C)[C@@H]12 < C=C=CC(C)C(=C)CO
0.0, 3.2 ± 0.4, 20.3 ± 0.4, 22.3 ± 0.4

C=C(Cl)/C=N\C#N < [C-]#[N+]C(C)(Cl)C#N < CC(Cl)=C=NC#N < N=C=NC1=C(Cl)C1
0.0, 6.2 ± 0.5, 13.8 ± 0.5, 39.6 ± 0.5

C=C(C#CC(=O)O)CC < CC/C(C#CC=O)=C\O < CCC(=C=C=C=O)CO < CCC1C#CC(=O)OC1
0.0, 18.7 ± 0.4, 28.1 ± 0.4, 35.2 ± 0.4

CC(O)(F)C(C)(C)SCN < CC(C)(F)C(C)(O)SCN < C[C-]([S+](O)CN)C(C)(C)F
0.0, 1.9 ± 0.7, 46.3 ± 0.7

CC(=O)/[NH+]=C/c1cccs1 < CC(=O)/N=C/C1=[S+]C=CC1 < CC(=O)/[NH+]=C/C=C1/C=CS1
0.0, 40.2 ± 0.7, 41.5 ± 0.7

CC[C@@]1(N)S[C@@]1(CO)[SiH2]F < CCC(=N)C(S)(CO)[SiH2]F < NC1(C(S)(CO)[SiH2]F)CC1
0.0, 4.4 ± 0.7, 18.9 ± 0.7

CC1[S+]=C[BH-]1O < CC1[OH+][BH-]1C=S < CC(O)[BH-]1C=[S+]1
0.0, 5.4 ± 0.4, 12.0 ± 0.4

CC1=CCC=NC1F < CC1=CC(CF)N=C1 < CC1(F)C=NC=CC1 < C[C@@]1(F)C=N[C@@H]2C[C@@H]21 < C=C/C=N\C=C(/C)F < C=C/C=N\C=C(\C)F
0.0, 0.5 ± 0.6, 1.2 ± 0.6, 11.6 ± 0.6, 19.8 ± 0.6, 22.0 ± 0.6